Easiest reactions found, calculated (electronic energies, gas phase; reactants and products apart; machine-learned potential)

**C#C[C@]1(CC)C[C@@]1(F)Cl**

| product | barrier (kcal/mol) | reaction energy (kcal/mol) | kind |
|---|---|---|---|
| C#C/C(CC)=C(\F)CCl | 46.9 ± 2.2 | -11.3 ± 0.6 |  |
| C#CC(F)(CC)C(=C)Cl | 59.9 ± 2.1 | -7.7 ± 0.6 |  |
| C=C.C=C=C1CC1(F)Cl | 66.4 ± 0.7 | 37.7 ± 0.7 | loss of ethylene |
| C#C[C@@]1(F)C[C@@]1(Cl)CC | 102.1 ± 0.6 | 1.5 ± 0.6 |  |

**C#COC(C)P.C=CCN=N**

| product | barrier (kcal/mol) | reaction energy (kcal/mol) | kind |
|---|---|---|---|
| C=C/C=N/N/C=C/OC(C)P | 38.3 ± 0.8 | -51.1 ± 0.8 | addition |

**C#N.O=C(O)CN=C=S**

| product | barrier (kcal/mol) | reaction energy (kcal/mol) | kind |
|---|---|---|---|
| N=COC(=O)CN=C=S | 22.9 ± 0.6 | -1.9 ± 0.6 | addition |
| N=CO/C(O)=C/N=C=S | 43.0 ± 0.6 | 17.1 ± 0.6 | addition |
| N=CC(=S)/N=C\C(=O)O | 44.1 ± 0.6 | 9.5 ± 0.6 | addition |
| C=NC(=S)/N=C\C(=O)O | 52.0 ± 0.6 | 12.9 ± 0.7 | addition |
| N#C/C(S)=N\CC(=O)O | 53.6 ± 0.6 | -3.4 ± 0.6 | addition |

**COCN=C=S.O=CO**

| product | barrier (kcal/mol) | reaction energy (kcal/mol) | kind |
|---|---|---|---|
| COC/N=C(/S)OC=O | 28.3 ± 0.7 | 7.3 ± 0.6 | addition |
| COCN(C=O)C(O)=S | 51.7 ± 0.6 | -12.1 ± 0.7 |  |
| CO/C=N\C(=S)C(O)O | 58.6 ± 0.6 | 4.5 ± 0.6 | addition |
| CO/C=N/C(=S)C(O)O | 60.9 ± 0.6 | 0.7 ± 0.6 | addition |
| COC/N=C(/S)C(=O)O | 74.5 ± 0.7 | -0.7 ± 0.7 | addition |